Calculated reactions (gas phase, electronic energies; relative to separate molecules; closed-shell steps only; ±0.7 kcal/mol)

O=C(O)NOCF
* NOCF.O=C=O, Ea = 44.5 kcal/mol
* OC(O)=NOCF, Ea = 50.4 kcal/mol
* N=C(O)O.O=CF, Ea = 51.1 kcal/mol
* O.O=C=NOCF, Ea = 62.1 kcal/mol

* * *

N[C@]1(O)N[C@@H]2O[C@@H]2C1=C=S
* NC1(O)NCC(=O)C1=C=S, Ea = 36.6 kcal/mol
* N.O=C1N[C@@H]2O[C@@H]2C1=C=S, Ea = 37.1 kcal/mol
* N=C(O)C(=C=S)[C@H]1O[C@H]1N, Ea = 57.5 kcal/mol
* N[C@]1(O)N=C[C@H](O)C1=C=S, Ea = 59.4 kcal/mol
* NC1(O)N=COC=C1C=S, Ea = 78.2 kcal/mol
* NC1(O)N=COCC1=C=S, Ea = 92.3 kcal/mol

* * *

C=COC(=C)C.CC(NS)OO
* C=C(C)OCCSNC(C)OO, Ea = 39.6 kcal/mol
* C=CO[C@H](C)CN(S)[C@H](C)OO, Ea = 63.1 kcal/mol